Calculated relative energies of isomers, kcal/mol (gas phase, electronic energies; best shapes found; ±0.8 kcal/mol)

O=[N+]([O-])C/C=C/CP(=O)(O)O  0
C=CC(CP(=O)(O)O)ON=O  4
O=NOC/C=C/CP(=O)(O)O  4
O=P(O)(O)C/C=C/C=[N+](\[O-])O  8
O=NC/C=C/CP1(O)(O)OO1  73

CCC1(C)CN(C)C1=O  0
C/C=C(\C)CN(C)C=O  4
C=NCC(C)(C=O)CC  18